[1,5] shift of a group, calculated (gas phase, no zero-point energy; closed-shell steps only; ±0.7 kcal/mol)

reaction energy, barrier in kcal/mol
NCc1ccnc(CCl)n1 → C=C1N=CC(Cl)C(CN)=N1: 26.6, 69.4
C#Cc1nccc(F)n1 → C#CC1(F)N=C=CC=N1: 74.6, 118.5
[SiH3]c1ccnc(C2CC2)n1 → [SiH3]C1=NC2=CCCC1C=N2: 47.1, 80.8
FC(F)(F)Oc1ccnc(C(F)(F)F)n1 → FC(F)=C1N=CC(F)C(OC(F)(F)F)=N1: 43.3, 104.9
Cc1ccnc(C(F)F)n1 → CC1=N/C(=C\F)N=CC1F: 34.7, 98.5
FCc1ccnc(C(F)F)n1 → F/C=C1/N=CC(F)C(CF)=N1: 36.2, 99.7
c1cc(C2CC2)ncn1 → C1=CN2C=NC1=CCC2: 64.5, 93.8
Fc1ccnc(C(F)(F)F)n1 → FC(F)(F)C1(F)N=C=CC=N1: 68.7, 121.0
CCC1=C=C(Cl)CC=C1 → CCC1=CC(Cl)CC#C1: 14.5, 48.3
c1cnc(C2CC2)nc1 → C1=NC2=CCCC1C=N2: 49.0, 82.4